Easiest calculated reactions found for O=CCO, by partner (gas phase, electronic energies; relative to separate molecules; from a machine-learned potential)

barrier and reaction energy in kcal/mol
methanol → COC(O)CO   31.0 ± 0.2   -16.1 ± 0.2
hydrogen fluoride → OCC(O)F   35.4 ± 0.4   -12.3 ± 0.3
2-methoxybutadiene → COC1=CCOC(CO)C1   22.7 ± 0.4   -23.7 ± 0.4
water → OCC(O)O   33.7 ± 0.2   -12.2 ± 0.2
methanethiol → CSC(O)CO   33.3 ± 0.5   -14.8 ± 0.4
hydrogen cyanide → N=CO/C=C/O   41.9 ± 0.4   -0.2 ± 0.5
aniline → OCC(O)Nc1ccccc1   30.9 ± 0.8   -12.9 ± 0.8
pyridine → OC[C@@H]1O[C@@H]2C=C[C@H]1C=N2   35.2 ± 0.7   14.7 ± 0.7
ethanol → CCOC(O)CO   31.7 ± 0.3   -16.1 ± 0.3
vinyl alcohol → O=CCC(O)CO   13.2 ± 0.3   -25.9 ± 0.3